Computed activation energies (gas phase, no zero-point energy; relative to separate molecules; machine-learned potential, ±0.6 kcal/mol)

C#[N+][O-].N#CCCS
→ SCCc1ncno1: barrier 15 kcal/mol
→ N#CC(/C=N\O)CS: barrier 48 kcal/mol
→ C#N.N#CCC[SH]=O: barrier 50 kcal/mol
→ N#CCCS.[C-]#[N+]O: barrier 50 kcal/mol